Calculated reactions, lowest barriers found (gas phase, no zero-point energy; reactants and products apart; closed-shell steps only; from a machine-learned potential)

{
 "reactant": "CCC(S)CCOC",
 "reactions_ev": [
  {
   "product": "C=CC(S)CC.CO",
   "barrier": 3.1,
   "reaction_energy": 0.71,
   "error": 0.02,
   "type": "loss of methanol"
  },
  {
   "product": "CCC=S.CCOC",
   "barrier": 3.59,
   "reaction_energy": 0.94,
   "error": 0.02
  },
  {
   "product": "C=O.CCC(S)CC",
   "barrier": 3.86,
   "reaction_energy": 0.39,
   "error": 0.09,
   "type": "loss of formaldehyde"
  }
 ]
}
{
 "reactant": "C=C1OC(O)(O)[C@@H](Cl)[C@H]1C",
 "reactions_ev": [
  {
   "product": "C=C(O)[C@H](C)[C@H](Cl)C(=O)O",
   "barrier": 1.7,
   "reaction_energy": -0.14,
   "error": 0.03
  },
  {
   "product": "CC(=O)[C@H](C)[C@H](Cl)C(=O)O",
   "barrier": 1.76,
   "reaction_energy": -0.62,
   "error": 0.03
  },
  {
   "product": "C=C1OC(=O)[C@@H](Cl)[C@H]1C.O",
   "barrier": 1.98,
   "reaction_energy": 0.23,
   "error": 0.03,
   "type": "loss of water"
  },
  {
   "product": "C=C(OC(=O)O)C(C)CCl",
   "barrier": 3.56,
   "reaction_energy": -0.14,
   "error": 0.03
  }
 ]
}
{
 "reactant": "N#CC1=NNS1.O=C1CC=CO1",
 "reactions_ev": [
  {
   "product": "N#C[C@@]1([C@H]2CCC(=O)O2)N=NS1",
   "barrier": 1.19,
   "reaction_energy": -1.03,
   "error": 0.04,
   "type": "addition"
  },
  {
   "product": "N#CC1=NN(C2(O)CC=CO2)S1",
   "barrier": 1.51,
   "reaction_energy": -0.25,
   "error": 0.04,
   "type": "addition"
  },
  {
   "product": "N#CC1=NN(C2CCC(=O)O2)S1",
   "barrier": 1.63,
   "reaction_energy": -1.2,
   "error": 0.04,
   "type": "addition"
  },
  {
   "product": "O=CC1CC(=O)N=C1C1=NNS1",
   "barrier": 1.74,
   "reaction_energy": -0.91,
   "error": 0.04
  },
  {
   "product": "N#C[C@@H]1SNN1[C@H]1C=CC(=O)O1",
   "barrier": 1.94,
   "reaction_energy": -0.23,
   "error": 0.04,
   "type": "addition"
  },
  {
   "product": "O=C1C[C@@H]2[C@@H](N=C=C3SNN32)O1",
   "barrier": 2.32,
   "reaction_energy": 1.44,
   "error": 0.04,
   "type": "[4+2] cycloaddition"
  }
 ]
}
{
 "reactant": "C[C@@]1(S)N[C@@H]2CN21",
 "reactions_ev": [
  {
   "product": "C/C(S)=N/CC=N",
   "barrier": 0.81,
   "reaction_energy": -1.45,
   "error": 0.02
  },
  {
   "product": "CC(=S)N1CC1N",
   "barrier": 1.32,
   "reaction_energy": -0.99,
   "error": 0.02
  },
  {
   "product": "C1=NC1.CC(=N)S",
   "barrier": 2.44,
   "reaction_energy": 0.48,
   "error": 0.09,
   "type": "retro-[2+2] cycloaddition"
  }
 ]
}
{
 "reactant": "C/C(=C/N)C(C)(C)CO",
 "reactions_ev": [
  {
   "product": "C=O.CC(C)=C(C)CN",
   "barrier": 2.16,
   "reaction_energy": 0.98,
   "error": 0.03,
   "type": "loss of formaldehyde"
  },
  {
   "product": "CC(C)=C(C)C=N.CO",
   "barrier": 2.89,
   "reaction_energy": 0.82,
   "error": 0.03,
   "type": "loss of methanol"
  },
  {
   "product": "C.C/C(C=N)=C(\\C)CO",
   "barrier": 2.95,
   "reaction_energy": 0.58,
   "error": 0.03,
   "type": "loss of methane"
  }
 ]
}
{
 "reactant": "CCC(C)=C=C(C)N(C)O",
 "reactions_ev": [
  {
   "product": "CC/C(C)=C(O)/C(C)=N/C",
   "barrier": 2.17,
   "reaction_energy": -2.29,
   "error": 0.09,
   "type": "[1,3] shift of a group"
  },
  {
   "product": "C=NO.CC#CC(C)CC",
   "barrier": 2.19,
   "reaction_energy": 0.48,
   "error": 0.03
  },
  {
   "product": "C=NC(C)=C=C(C)CC.O",
   "barrier": 2.32,
   "reaction_energy": -0.94,
   "error": 0.03,
   "type": "loss of water"
  },
  {
   "product": "CC/C(C)=C(C)\\C(C)=N\\O",
   "barrier": 2.94,
   "reaction_energy": -1.26,
   "error": 0.03,
   "type": "[1,3] shift of a group"
  },
  {
   "product": "CC1=CC(C)(N(C)O)CC1",
   "barrier": 4.68,
   "reaction_energy": -1.19,
   "error": 0.03
  }
 ]
}
{
 "reactant": "C=CC(=O)SC(C)C",
 "reactions_ev": [
  {
   "product": "CC(C)=S.CC=C=O",
   "barrier": 2.38,
   "reaction_energy": 1.32,
   "error": 0.02
  },
  {
   "product": "C=CC(=S)OC(C)C",
   "barrier": 2.57,
   "reaction_energy": 0.41,
   "error": 0.02,
   "type": "[1,3] shift of a group"
  },
  {
   "product": "C=CC.C=CC(=O)S",
   "barrier": 3.06,
   "reaction_energy": 1.19,
   "error": 0.03,
   "type": "loss of propene"
  },
  {
   "product": "C=C=C=O.CC(C)S",
   "barrier": 3.16,
   "reaction_energy": 2.27,
   "error": 0.02
  },
  {
   "product": "C=C=C(O)SC(C)C",
   "barrier": 3.17,
   "reaction_energy": 1.52,
   "error": 0.02,
   "type": "[1,3] hydrogen shift"
  }
 ]
}
{
 "reactant": "N#CC=S.NSC1CN1",
 "reactions_ev": [
  {
   "product": "N=C=CSN1CC1SN",
   "barrier": 1.46,
   "reaction_energy": 0.27,
   "error": 0.03,
   "type": "addition"
  },
  {
   "product": "N=C(C=S)NSC1CN1",
   "barrier": 2.04,
   "reaction_energy": -0.87,
   "error": 0.03,
   "type": "addition"
  },
  {
   "product": "N=C=CSC1(SN)CN1",
   "barrier": 2.67,
   "reaction_energy": -0.2,
   "error": 0.03,
   "type": "addition"
  },
  {
   "product": "N=C=CS[C@@H]1N[C@H]1SN",
   "barrier": 2.82,
   "reaction_energy": -0.12,
   "error": 0.03,
   "type": "addition"
  }
 ]
}